Calculated reactions, lowest barriers found (electronic energies, gas phase; relative to separate molecules; products apart, ions in contact; closed-shell steps only)

reactant: C=C(C)N(CC=O)SC
product: C=S.CC(C)=NCC=O
barrier: 41 ± 1 kcal/mol
reaction energy: 14 ± 1 kcal/mol

reactant: C=C(C)N(CC=O)SC
product: C=COC/C(C)=N/SC
barrier: 53 ± 1 kcal/mol
reaction energy: 4 ± 1 kcal/mol

reactant: C=C(C)N(CC=O)SC
product: C=COC/C(C)=N\SC
barrier: 54 ± 1 kcal/mol
reaction energy: 4 ± 1 kcal/mol

reactant: C=C(C)N(CC=O)SC
product: C=C(C)N(/C=C/O)SC
barrier: 69 ± 1 kcal/mol
reaction energy: 9 ± 1 kcal/mol

reactant: C=C(C)N(CC=O)SC
product: C=C=O.CSN=C(C)C
barrier: 73 ± 1 kcal/mol
reaction energy: 7 ± 1 kcal/mol

reactant: CC1=C(S)CC1.NC1=N[SiH2]1
product: CC1=C([S-])CC1.NC1=[NH+][SiH2]1
barrier: 5 ± 1 kcal/mol
reaction energy: 4 ± 1 kcal/mol

reactant: CC1=C(S)CC1.NC1=N[SiH2]1
product: C[C@@]1(N2[SiH2]C2=N)CC[C@H]1S
barrier: 33 ± 1 kcal/mol
reaction energy: -20 ± 1 kcal/mol

reactant: CC1=C(S)CC1.NC1=N[SiH2]1
product: CC1=CC[C@@]1(S)N1[SiH2][C@H]1N
barrier: 46 ± 1 kcal/mol
reaction energy: -4 ± 1 kcal/mol

reactant: F[C@@H]1N[C@@H]2CC=C1C2
product: C=C/C(=C\F)CC=N
barrier: 24 ± 1 kcal/mol
reaction energy: -35 ± 1 kcal/mol

reactant: F[C@@H]1N[C@@H]2CC=C1C2
product: C1=NC2CC=C1C2.F
barrier: 35 ± 1 kcal/mol
reaction energy: 16 ± 1 kcal/mol

reactant: CC(N)(CN)SCC#N
product: CC1(CN)NC(=N)CS1
barrier: 63 ± 1 kcal/mol
reaction energy: -8 ± 1 kcal/mol

reactant: CC(N)(CN)SCC#N
product: CC([NH3+])([CH-]N)SCC#N
barrier: 71 ± 1 kcal/mol
reaction energy: 62 ± 1 kcal/mol

reactant: CC(N)(CN)SCC#N
product: CC(=N)SCC#N.CN
barrier: 100 ± 1 kcal/mol
reaction energy: 17 ± 1 kcal/mol

reactant: O=COC1CSCC(=S)O1
product: O=CCSCC(=O)SC=O
barrier: 43 ± 1 kcal/mol
reaction energy: 4 ± 1 kcal/mol

reactant: O=COC1CSCC(=S)O1
product: O=CO/C=C/SCC(=O)S
barrier: 49 ± 1 kcal/mol
reaction energy: 6 ± 1 kcal/mol

reactant: O=COC1CSCC(=S)O1
product: O=COC1CSCC(=O)S1
barrier: 53 ± 1 kcal/mol
reaction energy: -11 ± 1 kcal/mol

reactant: O=COC1CSCC(=S)O1
product: O=CCSCC(=S)OC=O
barrier: 54 ± 1 kcal/mol
reaction energy: 11 ± 1 kcal/mol

reactant: O=COC1CSCC(=S)O1
product: O=CO/C=C\SCC(=O)S
barrier: 54 ± 1 kcal/mol
reaction energy: 5 ± 1 kcal/mol

reactant: O=COC1CSCC(=S)O1
product: O=COC1CSC=C(S)O1
barrier: 55 ± 1 kcal/mol
reaction energy: 4 ± 1 kcal/mol

reactant: O=COC1CSCC(=S)O1
product: C=C(S)OC(C=S)OC=O
barrier: 63 ± 1 kcal/mol
reaction energy: 29 ± 1 kcal/mol

reactant: CO/C([O-])=C\C(=O)Br
product: COC(=O)/C=C(\[O-])Br
barrier: 30 ± 1 kcal/mol
reaction energy: 0 ± 1 kcal/mol

reactant: CO/C([O-])=C\C(=O)Br
product: O=C1COC(=O)C1.[Br-]
barrier: 76 ± 1 kcal/mol
reaction energy: -17 ± 1 kcal/mol

reactant: CC1CCC(N=C=O)=C1F
product: C[C@@H]1CCC2=NC(=O)[C@@]21F
barrier: 55 ± 1 kcal/mol
reaction energy: 31 ± 1 kcal/mol

reactant: CC1CCC(N=C=O)=C1F
product: CC1=C(F)/C(=N\C=O)CC1
barrier: 81 ± 1 kcal/mol
reaction energy: 10 ± 1 kcal/mol

reactant: CC1CCC(N=C=O)=C1F
product: C[C@@H]1[C@@H]2C/C(=N/C=O)[C@]12F
barrier: 105 ± 1 kcal/mol
reaction energy: 47 ± 1 kcal/mol

reactant: C[C@@H](N)[C@]1(C)C=CCO1
product: CC1=CCCO1.CC=N
barrier: 55 ± 1 kcal/mol
reaction energy: 17 ± 1 kcal/mol

reactant: C[C@@H](N)[C@]1(C)C=CCO1
product: C=C(/C=C\CO)C(C)N
barrier: 64 ± 1 kcal/mol
reaction energy: 16 ± 1 kcal/mol

reactant: C[C@@H](N)[C@]1(C)C=CCO1
product: C=C[C@H](C(C)=O)[C@@H](C)N
barrier: 68 ± 2 kcal/mol
reaction energy: -3 ± 1 kcal/mol

reactant: C[C@@H](N)[C@]1(C)C=CCO1
product: C=CC1(C)C=CCO1.N
barrier: 70 ± 1 kcal/mol
reaction energy: 19 ± 1 kcal/mol

reactant: C[C@@H](N)[C@]1(C)C=CCO1
product: C/C(N)=C(C)/C=C\CO
barrier: 70 ± 1 kcal/mol
reaction energy: 5 ± 1 kcal/mol

reactant: C[C@@H](N)[C@]1(C)C=CCO1
product: CCN.Cc1ccco1
barrier: 74 ± 1 kcal/mol
reaction energy: 5 ± 1 kcal/mol

reactant: C[C@@H](N)[C@]1(C)C=CCO1
product: C[C@]12OCC[C@H]1C[C@H]2N
barrier: 102 ± 1 kcal/mol
reaction energy: 3 ± 1 kcal/mol